Reactions found by calculation (gas phase, electronic energies; reactants and products apart; closed-shell steps only; ±0.6 kcal/mol)

BO[C:1]1(C)C=C(N)[O:2]1>>BO/[C:1](C)=C/C(N)=[O:2]
broken C1-O2
barrier 16 kcal/mol   ΔE -33 kcal/mol

BO[C:1]1(C)[CH:2]=[C:3](N)[O:4]1>>BO[C:1](C)=[O:4].N[C:3]#[CH:2]
broken C1-C2, C3-O4
barrier 51 kcal/mol   ΔE +15 kcal/mol

C/C=C1\C[CH:1]([NH2:2])[PH:3]1>>C/C=C(\C[CH:1]=[NH:2])[PH2:3]
broken C1-P3, N2-H4; formed P3-H4
barrier 38 kcal/mol   ΔE 0 kcal/mol

C/[CH:1]=C1\C[CH:2]([NH2:3])[PH:4]1>>C[CH2:1]C(C[CH:2]=[NH:3])=[PH:4]
broken C2-P4, N3-H5; formed C1-H5
barrier 42 kcal/mol   ΔE -1 kcal/mol

C/C=C1/P[CH:2]([NH2:3])[CH2:1]1>>C/C=C(/P[CH:2]=[NH:3])[CH3:1]
broken C1-C2, N3-H4; formed C1-H4
barrier 93 kcal/mol   ΔE -2 kcal/mol

C=[N:3][C:4]1(Cl)CC1.CO[C:1]#[N:2]>>C=[N:3]/[C:1](OC)=[N:2]\[C:4]1(Cl)CC1
broken N3-C4; formed C1-N3, N2-C4
barrier 68 kcal/mol   ΔE -20 kcal/mol

C=NC1(Cl)C[CH2:3]1.N#C[O:2][CH3:1]>>C=N[C@]1(Cl)C[C@@H:3]1[CH3:1].N#C[OH:2]
broken C1-O2, C3-H4; formed C1-C3, O2-H4
barrier 75 kcal/mol   ΔE -11 kcal/mol

C=NC1(Cl)C[CH2:3]1.CO[C:1]#[N:2]>>C=N[C@]1(Cl)C[C@H:3]1[C:1](OC)=[NH:2]
broken C3-H4; formed C1-C3, N2-H4
barrier 78 kcal/mol   ΔE -28 kcal/mol

CO[C@:1]1(C#[C:2]Br)C[C@@:3]1(F)[CH3:4]>>CO[C:1](=C=[CH:2]Br)C[C:3](F)=[CH2:4]
broken C1-C3, C4-H5; formed C2-H5
barrier 33 kcal/mol   ΔE -19 kcal/mol

C[C@]1(F)C[C@@:3]1(C#[C:4]Br)[O:2][CH3:1]>>CC1(F)C[C:3]1=C=[CH:4]Br.[CH2:1]=[O:2]
broken C1-H5, O2-C3; formed C4-H5
barrier 53 kcal/mol   ΔE +13 kcal/mol

CC[C:1](C)([SH:2])[O:3]C1CCC1>>C1CC([OH:3])C1.CC[C:1](C)=[S:2]
broken C1-O3, S2-H4; formed O3-H4
barrier 38 kcal/mol   ΔE +14 kcal/mol

C[CH2:1][C:2](C)(OC1CCC1)[SH:3]>>C/[CH:1]=[C:2](/C)OC1CCC1.[SH2:3]
broken C1-H4, C2-S3; formed S3-H4
barrier 53 kcal/mol   ΔE +20 kcal/mol

CC[C:1](S)([CH3:2])[O:3]C1CCC1>>C1CC([OH:3])C1.CC[C:1](S)=[CH2:2]
broken C1-O3, C2-H4; formed O3-H4
barrier 65 kcal/mol   ΔE +18 kcal/mol

CCC(C)(S)O[CH:1]1[CH2:2]C[CH2:3]1>>CCC(C)(S)O/[CH:1]=[CH:2]/C[CH3:3]
broken C1-C3, C2-H4; formed C3-H4
barrier 82 kcal/mol   ΔE -4 kcal/mol

CC[C:1](OC1CCC1)([CH3:2])[SH:3]>>CC[C:1](OC1CCC1)=[S:3].[CH4:2]
broken C1-C2, S3-H4; formed C2-H4
barrier 88 kcal/mol   ΔE +4 kcal/mol

CC(/C=C\[OH:1])=[C:2](C=O)C=O>>C/C(=C/C=[O:1])[CH:2](C=O)C=O
broken O1-H3; formed C2-H3
barrier 19 kcal/mol   ΔE -2 kcal/mol

O=CC(C=[O:2])=C(/C=C\O)[CH3:1]>>O=C/C(=C/[OH:2])C(/C=C\O)=[CH2:1]
broken C1-H3; formed O2-H3
barrier 28 kcal/mol   ΔE +5 kcal/mol

CC(=C(C=O)C=[O:2])/[CH:1]=C\O>>CC(/C(C=O)=C\[OH:2])=[C:1]=CO
broken C1-H3; formed O2-H3
barrier 32 kcal/mol   ΔE +19 kcal/mol

CC(/C=[CH:1]\O)=C(C=O)[CH:2]=O>>C/C(=C/[CH2:1]O)C(C=O)=[C:2]=O
broken C2-H3; formed C1-H3
barrier 34 kcal/mol   ΔE +1 kcal/mol

CC(/C=[CH:1]\O)=[C:2](C=O)C=O>>CC1=C[CH:1](O)[C:2]1(C=O)C=O
formed C1-C2
barrier 42 kcal/mol   ΔE +12 kcal/mol